Computed reactions, easiest found (electronic energies, gas phase; products apart; closed-shell steps only; ±3 kJ/mol)

CC/C(C)=C(\CF)SC
  C=C(SC)/C(C)=C/C.F   Ea = 251 kJ/mol; energy change 35 kJ/mol
  C.C=C(CC)C(=S)CF   Ea = 283 kJ/mol; energy change 66 kJ/mol